Calculated reaction energies (electronic energies, gas phase; reactants and products apart; closed-shell steps only; ±0.03 eV)

reaction, reaction energy (eV)
C/C(F)=C/C=C\Cl >> C[C@@]1(F)C=C[C@H]1Cl  0.44
C/C(F)=C/C=C\Cl >> C=C=C/C=C\Cl.F  1.29
C/C(F)=C/C=C\Cl >> C=C(F)/C=C/CCl  0.17
C=NC(O)(O)C(C)(O)F >> C=N.CC(=O)C(=O)O.F  0.62
C=NC(O)(O)C(C)(O)F >> C=N.CC(O)(F)C(=O)O  0.19
C=NC(O)(O)C(C)(O)F >> C=NC(=O)C(C)(O)F.O  0.35
C=NC(O)(O)C(C)(O)F >> C=NC(O)(O)C(C)=O.F  0.46
C=NC(O)(O)C(C)(O)F >> CC(=O)F.CN=C(O)O  -0.24
C=NC(O)(O)C(C)(O)F >> C=C(O)F.CN=C(O)O  0.85
C=C(F)/C=N/C.CB1CC1C=O >> CB1C[C@@H]1[C@@H]1OCC(F)=CN1C  -0.43